Lowest calculated barriers found (electronic energies, gas phase; relative to the pair in contact; products in contact; ±0.4 kcal/mol)

Start: OC1CS1.[Br-]
  O=CCS.[Br-]   barrier 25.0 kcal/mol; energy change -5.4 kcal/mol
  C=CO.[S-]Br   barrier 38.6 kcal/mol; energy change 22.1 kcal/mol